Calculated reactions, lowest barriers found (gas phase, electronic energies; products apart; machine-learned potential)

product, barrier, reaction energy (kJ/mol)

O=C=C1C=CC(O)(F)C1
F.O=C=C1C=CC(=O)C1	142 ± 3	6 ± 3  (loss of hydrogen fluoride)
F.O=C=C1C=CC(O)=C1	194 ± 3	36 ± 3  (loss of hydrogen fluoride)
O=C(F)C1=CC=C(O)C1	216 ± 3	-81 ± 3  ([1,5] shift of a group)
C=CC(=C=O)CC(=O)F	265 ± 3	-5 ± 3
O.O=C=C1C=CC(F)=C1	291 ± 3	51 ± 3  (loss of water)
C=C(C=O)/C=C\C(=O)F	297 ± 3	-9 ± 3
O=C(O)C1=CC=C(F)C1	306 ± 3	-84 ± 3  ([1,5] shift of a group)
CC(=C=O)/C=C\C(=O)F	339 ± 3	-14 ± 3

---

C/C=N\C(Cl)(Cl)CO
C/C=N\C(Cl)=C\O.Cl	178 ± 2	46 ± 2  (loss of hydrogen chloride)
C=C/N=C(/Cl)CO.Cl	194 ± 3	66 ± 2  (loss of hydrogen chloride)
C.ClC1(Cl)COC=N1	366 ± 2	6 ± 2  (loss of methane)

---

O=N[C@H]1[C@@H]2C[C@@]21O
C=C/C(O)=C\N=O	128 ± 9	-158 ± 2
O/N=C\C1C=C1O	146 ± 3	-48 ± 2
O=NC1C=C(O)C1	148 ± 2	-105 ± 2
O=NC1CCC1=O	288 ± 2	-149 ± 2
C[C@H]1C(=O)[C@H]1N=O	309 ± 2	-66 ± 2